Easiest reactions found, calculated (gas phase, electronic energies; machine-learned potential, ±2 kJ/mol)

reaction, barrier, reaction energy (kJ/mol)
NC#CC1=CCN1>>C=CC(=N)C#CN,118,-81
NC#CC1=CCN1>>N=C=C=C=CCN,218,-15
NC#CC1=CCN1>>N=C=C=C1CCN1,233,-43
NC#CC1=CCN1>>N=C=CC1=CCN1,300,-56
NC#CC1=CCN1>>NC=C=C1C=CN1,328,+3